Substituent effects on [R]C(C)=O with dimethylamine (addition), computed (gas phase, electronic energies; relative to separate molecules; lowest routes found; machine-learned potential, ±0.6 kcal/mol)

R = 4-pyridyl: CC(=O)c1ccncc1.CNC → CN(C)C(C)(O)c1ccncc1

R,barrier / kcal/mol,reaction energy / kcal/mol
4-pyridyl,25.9,-9.8
methylsulfinyl,24.8,-14.4
carboxy,26.0,-11.8
fluoromethyl,26.1,-11.7
oxiranyl,25.1,-10.0
H,23.0,-14.7
allyl,27.3,-9.2